Lowest calculated barriers found (gas phase, electronic energies; relative to separate molecules; machine-learned potential, ±0.9 kcal/mol)

{
  "reactant": "C/C(C=O)=C/Cl.Cc1cnoc1O",
  "reactions_kcal_mol": [
    {
      "product": "C/C(=C/Cl)[C@H](O)[C@@]1(C)C=NOC1=O",
      "barrier": 15,
      "reaction_energy": -15,
      "type": "addition"
    },
    {
      "product": "C/C(=C/O)C(Cl)Oc1oncc1C",
      "barrier": 27,
      "reaction_energy": -7,
      "type": "addition"
    },
    {
      "product": "C/C(=C/Cl)C(O)Oc1oncc1C",
      "barrier": 34,
      "reaction_energy": -6,
      "type": "addition"
    },
    {
      "product": "Cc1cnoc1OC(C)(C=O)CCl",
      "barrier": 53,
      "reaction_energy": -11,
      "type": "addition"
    }
  ]
}